Calculated reaction path (gas phase, no zero-point energy; ±3 kJ/mol)

CC1(N)C(O)=C(N)O/C1=C\Br → CC(N)(C(O)=C=N)/C(O)=C/Br

Start (Å)
C 0.69 -0.95 -1.51
C -0.05 0.07 -0.65
N -0.74 1.00 -1.55
C -0.88 -0.61 0.43
C -2.02 -1.28 0.25
Br -2.96 -2.09 1.65
O -0.29 -0.46 1.65
C 0.74 0.50 1.50
N 1.42 0.88 2.64
C 0.89 0.85 0.22
O 1.77 1.73 -0.31
H 1.40 -0.45 -2.17
H 1.24 -1.64 -0.87
H -0.01 -1.53 -2.11
H -1.20 0.50 -2.30
H -1.45 1.52 -1.04
H -2.45 -1.39 -0.73
H 0.81 0.92 3.44
H 2.21 0.27 2.85
H 1.36 2.04 -1.13

Saddle point (Å), 220 kJ/mol above the start
C 0.74 -1.14 -1.20
C -0.03 0.02 -0.57
N -0.66 0.84 -1.59
C -0.95 -0.52 0.56
C -2.28 -0.58 0.31
Br -3.45 -1.26 1.63
O -0.29 -0.85 1.60
C 1.78 0.56 1.12
N 1.91 0.37 2.37
C 0.92 0.97 0.17
O 0.93 2.22 -0.25
H 1.50 -0.78 -1.90
H 1.22 -1.72 -0.41
H 0.04 -1.79 -1.73
H -0.64 0.42 -2.51
H -1.62 1.04 -1.34
H -2.76 -0.39 -0.63
H 1.05 0.30 2.92
H 2.77 0.01 2.75
H 0.31 2.16 -1.04

Product (Å), 95 kJ/mol from the start
C 0.58 -1.30 -0.69
C -0.04 0.05 -0.33
N -0.52 0.80 -1.50
C -1.19 -0.20 0.65
C -2.43 -0.50 0.26
Br -3.80 -0.91 1.47
O -0.87 -0.22 1.96
C 2.12 0.53 0.82
N 3.08 0.08 1.45
C 0.97 0.96 0.33
O 0.63 2.29 0.39
H 1.41 -1.15 -1.38
H 0.94 -1.81 0.20
H -0.17 -1.93 -1.17
H 0.02 0.56 -2.31
H -1.50 0.62 -1.69
H -2.72 -0.58 -0.77
H -0.00 0.18 2.07
H 3.93 -0.01 0.90
H 0.06 2.41 -0.38

Bond lengths, start to saddle to product (Å; atoms in order): O7–C8 1.42, 2.55, 3.30; N9–H18 1.01, 1.02, 3.15; O7–H18 2.52, 2.21, 0.97